Isomers, calculated energies in kJ/mol (gas phase, no zero-point energy; best shapes found; machine-learned potential, ±3 kJ/mol)

CN=C=N[SiH](C#N)OC  0
CO[SiH](C#N)NC1=NC1  112
CO[SiH](C#N)/N=C1\CN1  129
CO[Si@H]1N[C@@]2(C=N2)C1=N  259
CO[SiH](C#N)NC1=CN1  275

---

C=C=NC(=O)N(C)N(C)CO  0
C#CNC(=O)N(C)N(C)CO  26
C#C/N=C(/O)N(C)N(C)CO  86

---

NCCC(=O)/C=N/N  0
N/N=C/C1(O)CCN1  70
C=CN/C(O)=C\NN  94
NN[C@H]1O[C@@]12CCN2  163

---

C=C(C)CC(C)=C=N  0
C=C(C)C1=C(C)CN1  17
CC1=C2NCC2(C)C1  176